Computed barriers and reaction energies (gas phase, no zero-point energy; relative to separate molecules; from a machine-learned potential, ±0.5 kcal/mol)

C[NH2:3].F/[CH:2]=C\C=[CH2:1] → C[NH:3][CH2:1]/C=C\[CH2:2]F (addition): broken N3–H4; formed C1–N3, C2–H4; activation energy 36 kcal/mol; energy change -13 kcal/mol

C=C/[CH:1]=[CH:2]\F.C[NH2:3] → C=C[CH2:1][CH:2](F)[NH:3]C (addition): broken N3–H4; formed C1–H4, C2–N3; activation energy 47 kcal/mol; energy change -26 kcal/mol

C[NH2:3].F/C=C\[CH:2]=[CH2:1] → C[NH:3][CH2:1][CH2:2]/C=C\F (addition): broken N3–H4; formed C1–N3, C2–H4; activation energy 48 kcal/mol; energy change -15 kcal/mol

C[NH2:3].F/C=C\[CH:2]=[CH2:1] → C[NH:3][CH:2](/C=C\F)[CH3:1] (addition): broken N3–H4; formed C1–H4, C2–N3; activation energy 53 kcal/mol; energy change -17 kcal/mol